Calculated reaction energies (electronic energies, gas phase; products apart; ±0.5 kcal/mol)

{"reactant": "C/C=N\\OC1=CCNC=C=C1", "reactions_kcal_mol": [{"product": "C/C=N\\C1CNC=C=CC1=O", "reaction_energy": -38.7, "type": "[1,3] shift of a group"}, {"product": "C/C=N\\OC12C=C1C=NCC2", "reaction_energy": 10.2}]}

{"reactant": "CCC([SiH3])CC=S", "reactions_kcal_mol": [{"product": "C/C=C/[SiH3].C=CS", "reaction_energy": 21.5}, {"product": "CCC(=[SiH2])CCS", "reaction_energy": 17.5}, {"product": "C=CS.CCC=[SiH2]", "reaction_energy": 42.5}, {"product": "CCC([SiH3])/C=C/S", "reaction_energy": -0.9, "type": "[1,3] hydrogen shift"}, {"product": "[SiH3][C@H]1CC[C@@H](S)C1", "reaction_energy": -15.4}]}